Calculated barriers (electronic energies, gas phase)

Reactant: CCC1=C(CCN)NO1
Product: CCC(=O)C(=N)CCN
Barrier: 20 ± 1 kcal/mol

Reactant: CCC1=C(CCN)NO1
Product: C/C=C\C(CCN)=[NH+]/[O-]
Barrier: 60 ± 2 kcal/mol